Calculated reaction path (gas phase, no zero-point energy; machine-learned potential, ±3 kJ/mol)

C/C(N)=C1/NNC(C)(N)O1 → CC(=N)NNC(=O)C(C)N

Start (Å)
C -2.67 -0.23 -0.71
C -1.68 -0.77 0.27
N -2.16 -1.75 1.18
C -0.38 -0.43 0.25
N 0.60 -0.87 1.19
N 1.86 -0.39 0.70
C 1.52 0.68 -0.22
C 2.47 0.78 -1.38
N 1.46 1.92 0.51
O 0.22 0.30 -0.74
H -3.05 -1.04 -1.34
H -2.22 0.53 -1.33
H -3.53 0.20 -0.18
H -2.92 -1.40 1.75
H -1.43 -2.12 1.77
H 0.45 -0.45 2.10
H 2.25 -1.15 0.16
H 2.45 -0.13 -1.96
H 3.48 0.97 -1.00
H 2.18 1.61 -2.02
H 0.95 2.61 -0.03
H 0.98 1.80 1.39

Saddle point (Å), 114 kJ/mol above the start
C -2.76 0.22 -0.46
C -1.58 -0.34 0.28
N -1.86 -0.75 1.64
C -0.53 -0.91 -0.46
N 0.52 -1.53 0.34
N 1.74 -0.86 0.09
C 1.73 0.48 -0.05
C 2.87 1.10 -0.78
N 0.75 1.18 0.49
O -0.26 -0.72 -1.65
H -3.55 -0.52 -0.58
H -2.46 0.56 -1.45
H -3.19 1.06 0.09
H -1.29 -0.31 2.35
H -1.90 -1.74 1.79
H 0.32 -1.47 1.33
H 2.36 -1.36 -0.51
H 3.82 0.72 -0.40
H 2.86 2.18 -0.68
H 2.79 0.84 -1.84
H 0.81 2.17 0.30
H -0.31 0.69 0.48

Product (Å), -78 kJ/mol from the start
C -2.98 -1.02 -0.37
C -2.04 0.03 0.22
N -2.03 -0.08 1.67
C -0.69 -0.07 -0.48
N 0.28 -0.80 0.17
N 1.59 -0.63 -0.26
C 2.18 0.59 0.06
C 3.39 0.91 -0.77
N 1.69 1.28 1.02
O -0.50 0.38 -1.59
H -2.62 -2.02 -0.13
H -3.03 -0.92 -1.45
H -3.97 -0.90 0.06
H -1.34 0.54 2.09
H -1.86 -1.03 1.98
H 0.22 -0.82 1.18
H 1.66 -0.87 -1.24
H 4.12 0.10 -0.70
H 3.85 1.83 -0.43
H 3.10 1.02 -1.81
H 2.24 2.11 1.18
H -2.41 1.02 -0.05

Changing bonds at start, saddle and product (Å; atoms numbered as listed): C7-O10 1.45, 2.82, 3.15; N9-H22 1.01, 1.17, 4.24; C2-H22 3.86, 1.64, 1.09